Substitution at carbon, calculated barrier (electronic energies, gas phase; relative to the pair in contact; closed-shell steps only; machine-learned potential, ±3 kJ/mol)

barrier in kJ/mol
CN(C)/C=C/c1ccc(C#N)cc1.[Cl-]>>C/N=C/[CH-]c1ccc(C#N)cc1.CCl  181
C=C/C=C/N(C)C.[Br-]>>C=C/C=C/[N-]C.CBr  192
C=[O+]C.O=C=CCCl>>C=O.C[O+]=C=CCCl  221
C=CN(C)C.O=P([O-])(O)O>>C=C[N-]C.COP(=O)(O)O  240
CN(C)/C=C/C(F)(F)F.[OH-]>>CO.C[N-]/C=C/C(F)(F)F  267
CN(C)/C=C/c1ccc([N+](=O)[O-])cc1.[OH-]>>C/N=C\C=C1C=CC(=[N+]([O-])[O-])C=C1.CO  280